[2,3] sigmatropic shift, calculated barrier (gas phase, electronic energies; from a machine-learned potential)

(barrier; kJ/mol)
- CS(=O)C1C=C(CF)C1 → CSOC1(CF)C=CC1: 108 ± 3
- CS(=O)C1C=CC1 → CSOC1C=CC1: 112 ± 2
- O=[N+]([O-])C1C=CC1 → O=NOC1C=CC1: 177 ± 2
- O=[N+]([O-])C1C=C(F)C1 → O=NOC1(F)C=CC1: 168 ± 2
- S=NC#CC1CC=CO1 → O=CC1CC=C1C#[N+][S-]: 151 ± 9